Computed reactions, easiest found (electronic energies, gas phase; reactants and products apart; closed-shell steps only; from a machine-learned potential)

From C[C@](O)(CO)C[C@@H](N)CF
* C=C(N)CC(C)(O)CO.F, ΔE 7.7 ± 0.7 kcal/mol, activation energy 69.2 ± 0.7 kcal/mol  (loss of hydrogen fluoride)
* C=C(CO)CC(N)CF.O, ΔE 20.6 ± 0.7 kcal/mol, activation energy 69.8 ± 0.7 kcal/mol  (loss of water)
* CC(O)(/C=C/CF)CO.N, ΔE 20.2 ± 0.7 kcal/mol, activation energy 71.2 ± 0.7 kcal/mol  (loss of ammonia)
* C/C(=C/O)CC(N)CF.O, ΔE 12.4 ± 0.7 kcal/mol, activation energy 76.3 ± 0.7 kcal/mol  (loss of water)
* CC(O)(/C=C\CF)CO.N, ΔE 21.7 ± 0.7 kcal/mol, activation energy 77.1 ± 0.7 kcal/mol  (loss of ammonia)
* C/C(=C\C(N)CF)CO.O, ΔE 20.0 ± 0.7 kcal/mol, activation energy 78.7 ± 0.7 kcal/mol  (loss of water)
* C=O.C[C@@H](O)C[C@@H](N)CF, ΔE 26.5 ± 0.7 kcal/mol, activation energy 93.3 ± 0.7 kcal/mol  (loss of formaldehyde)
* C.NC(CF)CC(=O)CO, ΔE 11.6 ± 0.7 kcal/mol, activation energy 93.9 ± 0.7 kcal/mol  (loss of methane)

From CC(C)(CO)CN=O
* C=C(C)CO.C=NO, ΔE 12.3 ± 0.6 kcal/mol, activation energy 48.1 ± 0.6 kcal/mol
* CC(C)(/C=N/O)CO, ΔE -17.1 ± 0.6 kcal/mol, activation energy 60.8 ± 0.6 kcal/mol  ([1,3] hydrogen shift)
* CC(C)(C)CON=O, ΔE 2.3 ± 0.6 kcal/mol, activation energy 68.2 ± 0.6 kcal/mol
* CC1(C)CON(O)C1, ΔE 9.9 ± 0.6 kcal/mol, activation energy 75.9 ± 0.6 kcal/mol
* CC(C)(C=O)CN=O.[H][H], ΔE 26.7 ± 0.6 kcal/mol, activation energy 92.1 ± 0.6 kcal/mol  (loss of hydrogen)
* C=O.CC(C)CN=O, ΔE 20.5 ± 0.6 kcal/mol, activation energy 95.0 ± 0.6 kcal/mol  (loss of formaldehyde)
* CCC(C)(CO)N=O, ΔE 0.1 ± 0.6 kcal/mol, activation energy 99.7 ± 2.1 kcal/mol
* CCC(C)(O)CN=O, ΔE -2.5 ± 0.6 kcal/mol, activation energy 102.4 ± 0.6 kcal/mol

From FC[C@H]1[C@@H]2[C@H]([SiH3])[C@H]12
* FC/C=C/C=C\[SiH3], ΔE -28.8 ± 0.5 kcal/mol, activation energy 57.2 ± 0.5 kcal/mol
* FCC1C=C1C[SiH3], ΔE 0.6 ± 0.5 kcal/mol, activation energy 69.5 ± 0.5 kcal/mol

From BN(C)C1=NCCSS1
* BN(C)C(=S)N=C.C=S, ΔE 43.8 ± 0.6 kcal/mol, activation energy 49.4 ± 0.6 kcal/mol  (retro-[4+2] cycloaddition)
* BN(C)C(=S)NCC=S, ΔE 10.2 ± 0.6 kcal/mol, activation energy 69.1 ± 0.6 kcal/mol

From O=C[C@H]1[C@H]2[C@@H]1[C@@H]2C(F)(F)F
* O=C/C=C\C=C\C(F)(F)F, ΔE -26.7 ± 0.7 kcal/mol, activation energy 53.7 ± 2.1 kcal/mol
* O=C/C=C\C=C/C(F)(F)F, ΔE -24.2 ± 0.7 kcal/mol, activation energy 70.3 ± 0.8 kcal/mol
* O/C=C1/[C@H]2[C@@H]1[C@@H]2C(F)(F)F, ΔE 17.3 ± 0.7 kcal/mol, activation energy 77.2 ± 0.7 kcal/mol  ([1,3] hydrogen shift)

From CC[C@@H]1[C@@H]2S[C@H]12
* CC/C=C\C=S, ΔE -25.8 ± 0.4 kcal/mol, activation energy 31.8 ± 0.4 kcal/mol
* C/C=C\C1CS1, ΔE -24.7 ± 0.4 kcal/mol, activation energy 80.0 ± 0.4 kcal/mol

From CN(S)C(N)=S.FC=C=NCCl
* CN(S)C(=N)S/C(=C/F)NCCl, ΔE -19.8 ± 0.8 kcal/mol, activation energy 4.0 ± 0.8 kcal/mol  (addition)
* CN(S)C(N)(S)C(=C/F)/N=C/Cl, ΔE -12.0 ± 0.8 kcal/mol, activation energy 42.2 ± 0.8 kcal/mol  (addition)
* CN(S)C(=N)SN(/C=C/F)CCl, ΔE -10.1 ± 0.8 kcal/mol, activation energy 46.0 ± 0.8 kcal/mol  (addition)
* CN(S)C(N)(S)N(C#CF)CCl, ΔE 30.8 ± 0.8 kcal/mol, activation energy 48.0 ± 0.9 kcal/mol  (addition)

From O=CC(=O)C1=CCOCO1
* C=CC(=O)C(=O)C=O.C=O, ΔE 22.9 ± 0.4 kcal/mol, activation energy 40.1 ± 0.4 kcal/mol  (retro-[4+2] cycloaddition)
* O=COC/C=C/C(=O)C=O, ΔE -13.3 ± 0.4 kcal/mol, activation energy 96.9 ± 0.4 kcal/mol